Calculated reactions (gas phase, electronic energies; machine-learned potential)

ClC=C=C1C2CN12

| product | barrier (kJ/mol) |
|---|---|
| C=CN=C=C=CCl | 112 ± 2 |
| C=NC=C=C=CCl | 119 ± 9 |
| C#CC1=NCC1Cl | 159 ± 2 |
| ClC=C=CC1C=N1 | 249 ± 2 |